Lowest calculated barriers found (gas phase, electronic energies; reactants and products apart)

# C=[N+](C)[O-].CS(=O)(=O)c1ccccc1

| product | reaction energy (kcal/mol) | barrier (kcal/mol) |
|---|---|---|
| CN1C[C@H]2C(S(C)(=O)=O)=CC=C[C@H]2O1 | 1 ± 1 | 23 ± 1 |
| CN(O)Cc1cccc(S(C)(=O)=O)c1 | -22 ± 1 | 36 ± 1 |
| C=NC.CS(=O)(=O)[C@]12C=CC=C[C@H]1O2 | 12 ± 1 | 55 ± 1 |

# C=C1PC1=N.O=CC1COC1

| product | reaction energy (kcal/mol) | barrier (kcal/mol) |
|---|---|---|
| N=C1P=C1COCC1COC1 | -17 ± 1 | 29 ± 1 |
| CC1=[PH]=C1NC(=O)C1COC1 | -45 ± 1 | 41 ± 1 |

# CNC1C=CCP1C

| product | reaction energy (kcal/mol) | barrier (kcal/mol) |
|---|---|---|
| C=N.CP1C=CCC1 | 16 ± 1 | 54 ± 1 |
| CN/C=C\C1CP1C | 14 ± 1 | 56 ± 2 |
| C=C[C@H]1[C@H](NC)P1C | 20 ± 1 | 60 ± 2 |
| C=CCC(NC)P=C | 29 ± 1 | 72 ± 2 |
| CN1[C@H]2CCP(C)[C@H]21 | 7 ± 1 | 74 ± 1 |